Computed reactions, easiest found (gas phase, no zero-point energy; products apart; closed-shell steps only; machine-learned potential)

C=CC(S/C=C\C(N)=O)C(F)(F)F
→ NC(=O)C(C=S)C/C=C/C(F)(F)F: energy change -7 ± 4 kJ/mol, barrier 115 ± 4 kJ/mol  ([3,3] sigmatropic shift)
→ C=CC(S/C=C\C(=N)O)C(F)(F)F: energy change 55 ± 4 kJ/mol, barrier 193 ± 4 kJ/mol  ([1,3] hydrogen shift)
→ C=C=CC(F)(F)F.NC(=O)CC=S: energy change 149 ± 4 kJ/mol, barrier 257 ± 4 kJ/mol
→ C=CC(SC=C=C(N)O)C(F)(F)F: energy change 160 ± 4 kJ/mol, barrier 275 ± 4 kJ/mol  ([1,3] hydrogen shift)
→ C=CSC(C=C)C(F)(F)F.N=C=O: energy change 82 ± 4 kJ/mol, barrier 315 ± 4 kJ/mol  (loss of isocyanic acid)
→ C=CC([S+]1[CH-]CC(=N)O1)C(F)(F)F: energy change 254 ± 4 kJ/mol, barrier 321 ± 4 kJ/mol
→ C=CC(SC=C=C=O)C(F)(F)F.N: energy change 211 ± 4 kJ/mol, barrier 339 ± 4 kJ/mol  (loss of ammonia)

---

C1=CC2CCN(C1)O2
→ OC1C=CC=NCC1: energy change -115 ± 2 kJ/mol, barrier 253 ± 9 kJ/mol
→ O=C/C=C\CN1CC1: energy change -2 ± 2 kJ/mol, barrier 276 ± 9 kJ/mol
→ C=NC/C=C\C(=C)O: energy change -42 ± 2 kJ/mol, barrier 311 ± 3 kJ/mol

---

CCSC(N)N(C)C
→ CCS.CN(C)C=N: energy change 35 ± 2 kJ/mol, barrier 118 ± 2 kJ/mol
→ CCSC=N.CNC: energy change 60 ± 2 kJ/mol, barrier 224 ± 2 kJ/mol  (loss of dimethylamine)
→ CC[NH2+]C([S-])N(C)C: energy change 85 ± 2 kJ/mol, barrier 311 ± 2 kJ/mol  ([1,3] shift of a group)
→ C=C.CN(C)C(N)S: energy change 106 ± 2 kJ/mol, barrier 330 ± 2 kJ/mol  (loss of ethylene)